Computed reactant, transition state and product (electronic energies, gas phase; from a machine-learned potential, ±0.5 kcal/mol)

C=CC(N)CCC → C/C=C/N.C=CC (loss of propene)

Start (Å)
C -1.702 0.850 1.392
C -1.393 0.113 0.327
C -0.515 0.580 -0.792
N -1.285 0.479 -2.036
C 0.752 -0.259 -0.950
C 1.680 -0.237 0.267
C 1.441 -1.383 1.241
H -2.346 0.473 2.173
H -1.311 1.853 1.510
H -1.797 -0.888 0.216
H -0.205 1.610 -0.568
H -2.093 1.087 -1.998
H -0.720 0.777 -2.821
H 0.462 -1.285 -1.192
H 1.281 0.126 -1.825
H 1.567 0.718 0.788
H 2.716 -0.276 -0.073
H 2.099 -1.306 2.106
H 1.635 -2.342 0.757
H 0.415 -1.391 1.601

Saddle point (Å), 57.4 kcal/mol above the start
C -0.704 0.940 1.430
C -1.406 0.463 0.295
C -0.852 0.753 -0.945
N -1.480 0.227 -2.128
C 0.860 -0.258 -0.897
C 1.455 -0.316 0.377
C 1.370 -1.600 1.165
H -1.050 0.628 2.408
H -0.387 1.979 1.406
H -2.036 -0.416 0.375
H -0.375 1.728 -1.027
H -2.336 0.729 -2.326
H -0.878 0.340 -2.932
H 0.417 -1.165 -1.290
H 1.342 0.356 -1.649
H 0.427 0.398 1.197
H 2.305 0.327 0.571
H 1.668 -1.459 2.203
H 1.998 -2.381 0.735
H 0.341 -1.969 1.156

Product (Å), +15.0 kcal/mol from the start
C -1.170 0.614 2.175
C -1.774 0.116 0.901
C -1.387 0.535 -0.305
N -1.830 0.024 -1.533
C 1.876 0.063 -1.848
C 2.429 -0.283 -0.685
C 1.778 -1.168 0.329
H -1.925 1.051 2.831
H -0.416 1.375 1.976
H -2.550 -0.641 0.973
H -0.604 1.279 -0.398
H -2.685 -0.506 -1.460
H -1.917 0.727 -2.249
H 0.890 -0.288 -2.123
H 2.398 0.702 -2.546
H -0.690 -0.193 2.733
H 3.418 0.091 -0.443
H 1.690 -0.662 1.291
H 2.371 -2.068 0.495
H 0.780 -1.461 0.008

Changing bonds at start, saddle and product (Å; atoms numbered as listed): C3–C5 1.53, 1.99, 3.64; C6–H16 1.09, 1.50, 4.63; C1–H16 3.33, 1.27, 1.09